Computed reactions and barriers (electronic energies, gas phase; products apart; from a machine-learned potential, ±3 kJ/mol)

CC(C)/C([O:3][CH2:2][CH3:1])=[N:4]/C → CC(C)C(=[O:3])[NH:4]C.[CH2:1]=[CH2:2] (loss of ethylene): broken C1–H5, C2–O3; formed N4–H5; activation energy 215 kJ/mol, reaction energy -3 kJ/mol

CC(C)/C(=N/[CH3:3])[O:2][CH2:1]C → CC(C)C(N=[CH2:3])=[O:2].C[CH3:1] (loss of ethane): broken C1–O2, C3–H4; formed C1–H4; activation energy 276 kJ/mol, reaction energy +18 kJ/mol

C/N=[C:3](/C(C)C)[O:2][CH2:1]C → C/N=[CH:3]/C(C)C.C[CH:1]=[O:2] (loss of acetaldehyde): broken C1–H4, O2–C3; formed C3–H4; activation energy 321 kJ/mol, reaction energy +53 kJ/mol